Calculated relative energies of isomers, kcal/mol (electronic energies, gas phase; best shapes found; machine-learned potential, ±0.6 kcal/mol)

isomer,energy
CC(C)(N)BC1C=CN=N1,0
C[C@]1(N)B[C@H]2C=CNN2C1,7
CC1(N)[BH-]=C2C=CN[NH+]2C1,17

isomer,energy
CC/C=N/CC(=O)O,0
O=C(O)CNC1CC1,13
CC/C=[NH+]/C=C(\[O-])O,15
OC(O)=CNC1CC1,35
OC1(O)CN1C1CC1,48

isomer,energy
CC/C(=C/NC)C(C)=O,0
CC/C(C=N)=C(\C)OC,21
CCC1=CNC1(C)OC,38

isomer,energy
CCCB(C)C,0
CCB(C)CC,2
CBC(C)CC,12